Calculated relative energies of isomers, kcal/mol (gas phase, no zero-point energy; best shapes found; ±0.6 kcal/mol)

| isomer | energy |
|---|---|
| C[C@H]1C[C@@H](C)C(C)(C)C[SiH2]1 | 0.0 |
| C=C(C)[C@H](C)C[C@H](C)[SiH2]C | 15.4 |
| C=CCC(C)[SiH2]CC(C)C | 21.1 |

---

| isomer | energy |
|---|---|
| S=C=C=C1CCOC1 | 0.0 |
| S=C=C1[C@@H]2CCO[C@H]12 | 6.5 |
| [S-]C#CC1=CC[OH+]C1 | 54.8 |

---

| isomer | energy |
|---|---|
| CC(=S)C(C)(N)Br | 0.0 |
| C=C(S)C(C)(N)Br | 3.9 |
| CC(=N)C(C)(S)Br | 4.1 |
| C=C(SBr)C(C)N | 10.0 |
| C/C([NH-])=C(/C)[SH+]Br | 26.4 |

---

| isomer | energy |
|---|---|
| CC1=CCC=C(Cl)O1 | 0.0 |
| C[C@]12C=CC[C@@]1(Cl)O2 | 9.4 |
| C[C@]12CC=C[C@@]1(Cl)O2 | 10.0 |
| C=C1O[C@H](Cl)[C@@H]2C[C@H]12 | 11.1 |
| C=C=CC/C=C(\O)Cl | 30.9 |